Calculated relative energies of isomers, eV (gas phase, electronic energies; best shapes found)

isomer,energy
CC1(/C=N/C[SiH3])CC1,0.00
CC1(C/N=C/[SiH3])CC1,0.19 ± 0.02
CC1([C@H]2N[C@@H]2[SiH3])CC1,0.45 ± 0.02

isomer,energy
C=C1CCC1(N)Cl,0.00
CC1(N)CC=C1Cl,0.16 ± 0.02
CCC1(Cl)N=C1C,0.33 ± 0.02
C[C@]12CC[C@@]1(Cl)N2,0.55 ± 0.02
CC1=[NH+][C-](Cl)CC1,0.67 ± 0.02

isomer,energy
N[SiH2]/C=C1\NSC1=O,0.00
O=C1N[SiH2][C@H]2SN[C@H]12,0.35 ± 0.03
OC1=C2NSC2[SiH2]N1,1.04 ± 0.03
N[SiH2]C1SNC1=C=O,1.32 ± 0.03
N=C(C#[O+])C([S-])[SiH2]N,1.49 ± 0.09

isomer,energy
Nc1ccc(N2C=CNC=C2)cc1,0.00
Nc1ccc([N+]2=CCN=C[CH-]2)cc1,0.55 ± 0.04
Nc1ccc([NH+]2C=C[N-]C=C2)cc1,1.32 ± 0.04

isomer,energy
CC/C(NC)=C(/C)C=N,0.00
C/C=C(NC)/C(C)=C\N,0.01 ± 0.03
CN[C@H]1[C@H](C)[C@]1(C)C=N,0.50 ± 0.03

isomer,energy
C[C@]1(Cl)C[C@@H](Br)OC(=O)S1,0.00
CC(Cl)(/C=C/Br)SC(=O)O,0.22 ± 0.03
C/C(Cl)=C\C(Br)OC(O)=S,0.78 ± 0.03
C=C(Cl)CC(Br)OC(O)=S,0.80 ± 0.03

isomer,energy
C=CC(=N)C[SiH2]OC,0.00
COC1C[SiH2]C=C1N,0.53 ± 0.02
COC(C#N)C[SiH2]C,0.67 ± 0.02
COC1C[SiH2]CC1=N,0.71 ± 0.02
COC(C)C(=N)C=[SiH2],2.36 ± 0.02

isomer,energy
C=CCC(=O)ON,0.00
C[C@H]1CO[C@@]12NO2,1.29 ± 0.02
NO[C@]12C[C@H]1CO2,2.17 ± 0.02
NOC1=CC1CO,2.79 ± 0.02

isomer,energy
C1=CN2COCC2CN1,0.00
COCN1C=CNC=C1,0.70 ± 0.03
COC[N+]1=CCN=C[CH-]1,1.22 ± 0.03

isomer,energy
C=C/C=N\C(=O)N(C)CC,0.00
CCN(C)C1=NC=CCO1,0.18 ± 0.03
CCN(C)C1N=CC=CO1,0.64 ± 0.03